Calculated reactions, lowest barriers found (electronic energies, gas phase; relative to the pair in contact; products in contact)

C1=C(C2CC2)CC1.[OH-]

| product | barrier (kcal/mol) | reaction energy (kcal/mol) |
|---|---|---|
| O.[C-]1=C(C2CC2)CC1 | 8.9 ± 0.3 | 7.7 ± 0.3 |
| C1=C(C2CC2)[CH-]C1.O | 12.0 ± 0.3 | 10.0 ± 0.3 |
| [CH-]=C(CCO)C1CC1 | 71.7 ± 0.3 | -1.6 ± 0.3 |


C1=CCC1.[N-]=[N+]=[N-]

| product | barrier (kcal/mol) | reaction energy (kcal/mol) |
|---|---|---|
| C1C[C@@H]2N=N[N-][C@H]12 | 26.4 ± 0.5 | -6.0 ± 0.6 |
| C1C[C@@H]2[N-][C@H]12.N#N | 51.5 ± 0.5 | -6.0 ± 0.5 |
| C1=CN=N[N-]CC1 | 73.2 ± 0.5 | -3.2 ± 0.5 |


C1=CCC1.C[O-]

| product | barrier (kcal/mol) | reaction energy (kcal/mol) |
|---|---|---|
| C1=CC[CH-]1.CO | 10.1 ± 0.2 | 8.8 ± 0.2 |
| [CH2-]/C=C\COC | 34.4 ± 0.3 | -17.5 ± 0.3 |
| C=[C-]C=C.CO | 38.4 ± 0.3 | -6.5 ± 0.2 |